Calculated reaction energies (gas phase, no zero-point energy; products apart; from a machine-learned potential)

Cc1ccc(NC(=O)NS(C)(=O)=O)cc1

| product | reaction energy (kcal/mol) | kind |
|---|---|---|
| Cc1ccc(N/C(O)=N\S(C)(=O)=O)cc1 | +7.5 ± 1.1 | [1,3] hydrogen shift |
| CS(=N)(=O)O.Cc1ccc(N=C=O)cc1 | +42.9 ± 1.1 |  |
| C.Cc1ccc(NC(=O)N=S(=O)=O)cc1 | +38.9 ± 1.1 | loss of methane |

NCO/C(N)=C\F

| product | reaction energy (kcal/mol) | kind |
|---|---|---|
| C=N.NC(=O)CF | -11.7 ± 0.5 |  |
| C=N.N/C(O)=C/F | +15.5 ± 0.5 |  |
| NCC(F)C(N)=O | -37.1 ± 0.5 | [1,3] shift of a group |
| N=C(CF)OCN | -17.6 ± 0.5 | [1,3] hydrogen shift |
| C=O.NC(N)=CF | +10.7 ± 0.5 | loss of formaldehyde |
| N=C=CF.NCO | +30.7 ± 0.5 |  |